Calculated barriers (gas phase, no zero-point energy; relative to separate molecules; closed-shell steps only)

From COC(C)/C(Br)=C/C(C)(C)O

| product | barrier (kcal/mol) | kind |
|---|---|---|
| C/C=C(\Br)CC(C)(C)O.C=O | 48.9 ± 0.8 | loss of formaldehyde |
| Br.COC(C)=C=CC(C)(C)O | 63.4 ± 0.8 | loss of hydrogen bromide |
| COC(C)C(Br)=C=C(C)C.O | 68.2 ± 0.8 | loss of water |
| C=C(C)/C=C(\Br)C(C)OC.O | 70.7 ± 0.8 | loss of water |
| C.COC(C)/C(Br)=C/C(C)=O | 89.2 ± 0.8 | loss of methane |

From CC(C)C1=CO1.OC1CC=NO1

| product | barrier (kcal/mol) | kind |
|---|---|---|
| CC(C)/C(O)=C/OC1CC=NO1 | -3.0 ± 2.2 |  |

From C=C1C=NC1.CNCSO

| product | barrier (kcal/mol) | kind |
|---|---|---|
| C=C1C=NC1.CNC[SH]=O | 55.6 ± 0.7 | [1,2] hydrogen shift |
| C=NCC(=C)N(C)CSO | 57.1 ± 0.7 |  |
| CN(CSO)CC1=CNC1 | 57.1 ± 0.7 | addition |

From CC(=O)[SiH](C=N)C(C)(C)C

| product | barrier (kcal/mol) | kind |
|---|---|---|
| C[SiH](C=N)C(C)(C)C.[C-]#[O+] | 53.6 ± 0.7 | loss of carbon monoxide |
| CC(=O)[Si]1(C(C)(C)C)CN1 | 58.0 ± 0.7 |  |
| C/C(O)=[Si](/C=N)C(C)(C)C | 58.7 ± 0.7 | [1,3] hydrogen shift |
| C=C(O)[SiH](C=N)C(C)(C)C | 66.6 ± 0.7 | [1,3] hydrogen shift |
| CC(C)(C)[Si@@H]1C=N[C@]1(C)O | 73.7 ± 0.8 |  |
| C#N.CC1=[Si](C(C)(C)C)O1.[H][H] | 80.5 ± 0.7 |  |

From B/C(C)=C(\C)CON

| product | barrier (kcal/mol) | kind |
|---|---|---|
| BC(C)C(=C)C.N=O | 44.2 ± 0.6 |  |
| C=C(C)C(C)BON | 49.5 ± 0.6 |  |
| BC(=C)C(=C)C.NO | 67.5 ± 0.6 |  |

From C=C1OC=C1Cl.N=C(CN)CF

| product | barrier (kcal/mol) | kind |
|---|---|---|
| NC[C@@]1(CF)NCC2=C(Cl)[C@@H]1O2 | 28.8 ± 0.8 | [4+2] cycloaddition |
| NC[C@@]1(CF)NCC2=C(Cl)[C@H]1O2 | 30.5 ± 0.8 | [4+2] cycloaddition |

From [BH3-]O/C(CCC)=[S+]\C

| product | barrier (kcal/mol) | kind |
|---|---|---|
| BOC(CCC)SC | 17.4 ± 0.6 | [1,3] hydrogen shift |
| BO/C(=C\CC)SC.[H][H] | 35.2 ± 0.6 | loss of hydrogen |
| C=C.[BH3-]O/C(C)=[S+]\C | 88.5 ± 2.1 | loss of ethylene |

From C=C=C=C(C)CP

| product | barrier (kcal/mol) | kind |
|---|---|---|
| C=C=CC1(C)CP1 | 34.4 ± 2.1 |  |
| C=CC1=C(C)CP1 | 37.0 ± 2.1 |  |
| CC#CC1(C)CP1 | 47.5 ± 0.5 |  |
| CC#C/C(C)=C\P | 60.0 ± 0.5 | [1,5] hydrogen shift |